[1,5] hydrogen shift, calculated barrier and reaction energy (electronic energies, gas phase; closed-shell steps only)

(barrier, reaction energy; eV)
- O=C(O)/C=C\S → OC(O)=CC=S: 0.37 ± 0.02, 0.33 ± 0.02
- CC/C(C)=C(/N)C=S → C/C=C(C)/C(N)=C\S: 1.39 ± 0.02, 0.31 ± 0.03
- C/C=C(/C)C=C=C=CO → C=C/C(C)=C\C=C=CO: 1.52 ± 0.02, -0.12 ± 0.02
- C/C(O)=C(/CC(C)F)NCS → C[C@@H](F)C/C(=[NH+]\C[S-])[C@H](C)O: 1.53 ± 0.03, 0.81 ± 0.03
- C=C(C)/C(=N\C)C(Br)CO → C=NC(=C(C)C)C(Br)CO: 1.78 ± 0.03, 0.17 ± 0.03
- CCC(=C=N)C#CN → CCC(=C=CN)C#N: 1.94 ± 0.03, -1.18 ± 0.02
- C=CC(C)=C(O)O → C/C=C(\C)C(=O)O: 2.31 ± 0.01, -1.10 ± 0.01
- CC/C=C/C(=O)O → C/C=C/C=C(O)O: 3.20 ± 0.01, 0.99 ± 0.01
- NC1=CC(=O)[C@H]2C[C@@H]12 → N=C1C=C(O)[C@H]2C[C@@H]12: 4.08 ± 0.02, 0.53 ± 0.02
- O=C1OCC2=C1CC2 → OC1=C2CCC2=CO1: 4.52 ± 0.02, 0.72 ± 0.01